Computed reactions, easiest found (gas phase, no zero-point energy; relative to separate molecules)

**[CH2+]/C(C)=C\[C@H]1C[C@@H]1C**
* C[CH+]CC1C=C(C)C1, energy change +21.0 ± 0.3 kcal/mol, Ea = 42.0 ± 0.3 kcal/mol


**S=C1CBNC1.S=CNS**
* SNC(S)SC1=C[BH-]=[NH+]C1, energy change -9.4 ± 0.7 kcal/mol, Ea = 17.2 ± 0.7 kcal/mol
* SNCSSC1=CNBC1, energy change -12.6 ± 0.7 kcal/mol, Ea = 22.7 ± 0.7 kcal/mol
* S/N=C/SSC1CBNC1, energy change -16.9 ± 0.7 kcal/mol, Ea = 23.8 ± 0.7 kcal/mol
* SNCSSC1=CBNC1, energy change -16.8 ± 0.7 kcal/mol, Ea = 24.5 ± 0.7 kcal/mol